Isomers, calculated energies in kcal/mol (electronic energies, gas phase; best shapes found)

C=C=C/C=C(\Br)CCl  0.0
C=C=C/C=C(/Br)CCl  1.8 ± 0.6
CC1=CC1/C(Br)=C\Cl  18.0 ± 0.6

COCC1C[O+]=C1OC  0.0
C[O+]1COCC(C=O)C1  2.3 ± 0.4
COCC(C#[O+])COC  3.6 ± 0.4

O=C=N/C=C\O  0.0
O=C=N/C=C/O  4.2 ± 0.4
O=C1N=CC1O  26.7 ± 0.4
C#[N+]/C([O-])=C\O  71.9 ± 2.1

CS[C@@H](C)[C@H]1CCN[C@@H]1N  0.0
CSC(C)/C(=C\N)CCN  8.6 ± 0.7
CS[C@@H](C)[C@@H](C=N)CCN  8.8 ± 0.7
CS[C@@H](C)[C@H](C=N)CCN  9.4 ± 0.7

CC1(N)CNC1=O  0.0
C=C(C)C(=N)ON  44.0 ± 0.5
CC1CN=C1ON  57.2 ± 0.5
CC1=C(ON)NC1  72.8 ± 0.5

CO/C=C/[SiH2]CC(=O)O  0.0
CO/C=C\[SiH2]CC(=O)O  1.1 ± 0.6
COCC1OC(=O)C[SiH2]1  6.7 ± 0.6
O=C1COCC(O)[SiH2]C1  12.6 ± 0.6
COCC(O)[SiH2]C=C=O  26.3 ± 0.6
COCC(=O)[SiH2]CC=O  27.3 ± 0.6
COCC(=O)C[SiH2]C=O  27.6 ± 0.6

O=CN1CC(S)CS1  0.0
O[C@@H]1S[C@H]2CSN1C2  3.2 ± 0.6
O=CSC1CNSC1  4.2 ± 0.6
O[C@@H]1S[C@@H]2CNS[C@H]12  7.7 ± 0.6
NCC(C=S)SC=O  11.9 ± 0.6
C=NSCCSC=O  15.7 ± 0.6
CC(CN=S)SC=O  33.1 ± 2.1

Cc1cc(Br)co1  0.0
C[C@@]12C=C(Br)[C@@H]1O2  61.9 ± 0.5
CC1=C[C@]2(Br)O[C@H]12  64.6 ± 0.5

C=C(F)/C(O)=[N+](/C)[S-]  0.0
C=C(F)C(C)(O)N=S  9.3 ± 2.1
C[C@@]1(F)O[C@@]1(C)N=S  12.7 ± 2.1
C[C@]1(F)O[C@@]1(C)N=S  13.8 ± 2.1

Cl[C@@]12CCO[C@@H](CC1)C2  0.0
CCC1(Cl)C=COCC1  9.9 ± 0.6
CC[C@@]1(Cl)C=CO[C@@H]1C  11.5 ± 0.7
C=CC(Cl)(CC)CC=O  19.0 ± 0.6